Isomers by computed energy, kJ/mol (electronic energies, gas phase; best shapes found; from a machine-learned potential)

isomer,energy
OC(Br)/C=C/c1ccncc1,0
O/C=C\C=C1\C=CN=CC1Br,101 ± 3
O[C@H](Br)[C@@H]1C=C2C=CN=C[C@H]21,180 ± 3

isomer,energy
N#CC1(F)CC(=O)C1,0
[C-]#[N+]CC(=O)/C=C/F,79 ± 2
O=C1CN=C=C(F)C1,176 ± 2
OC1=CC(F)=C=NC1,223 ± 3

isomer,energy
N#CC1=CNCCO1,0
C=CNCC(=O)C#N,28 ± 2
C=N/C=C(/C#N)OC,91 ± 2
N=C=C1C=NCCO1,112 ± 2
N#C[C-]1C=NCC[OH+]1,251 ± 2
N#CC1=C[NH2+]C[CH-]O1,301 ± 2

isomer,energy
C[SiH2]/C=N/P,0
C[SiH2]/C=[NH+]/[PH-],41 ± 2
C/[SiH]=C/NP,81 ± 2

isomer,energy
C=C1CNCC(=N)C1C,0
C=C1CN2C[C@]2(N)[C@@H]1C,51 ± 3
C=C(CC)CN1CC1=N,152 ± 3

isomer,energy
C/C(F)=C\C(=O)C(N)F,0
N[C@H](F)C1=C[C@H](F)CO1,20 ± 3
C=C(F)/C=C(\O)C(N)F,37 ± 3
C/C(F)=C\C(O)=C(/N)F,48 ± 3
C[C@]1(F)C=C([C@@H](N)F)O1,95 ± 3